Computed reactions and their energies (gas phase, electronic energies; products apart; closed-shell steps only)

F[B-](F)(F)[NH2+]CC1CCC1
1. C=C.C=CC[NH2+][B-](F)(F)F; reaction energy 23.5 ± 0.7 kcal/mol
2. F[B-](F)(F)[NH2+]C1CCCC1; reaction energy -18.8 ± 0.7 kcal/mol
3. C=CCCC[NH2+][B-](F)(F)F; reaction energy -2.7 ± 0.7 kcal/mol
4. F.F[B-]1(F)[NH2+]C1C1CCC1; reaction energy 63.9 ± 0.7 kcal/mol

C=C(Cl)C(C)(N)OPS
1. C/C(N)=C(/C)Cl.O=PS; reaction energy -2.6 ± 0.7 kcal/mol
2. C=C(Cl)C(C)=N.OPS; reaction energy 10.7 ± 0.6 kcal/mol
3. C=C(Cl)C(C)(N)O.P=S; reaction energy 29.1 ± 0.6 kcal/mol
4. C#CC(C)(N)OPS.Cl; reaction energy 33.3 ± 0.6 kcal/mol

CC1=C=CC(C)OC1=O
1. CC#C/C=C\C.O=C=O; reaction energy -29.7 ± 0.4 kcal/mol
2. C#CC(C)=C=O.CC=O; reaction energy 19.4 ± 0.4 kcal/mol
3. CC1=C2CC2(C)OC1=O; reaction energy 2.0 ± 0.4 kcal/mol

C=C(Br)C(C#N)(C#N)C(C)=S
1. C=C=S.CC(Br)=C(C#N)C#N; reaction energy 14.4 ± 0.8 kcal/mol
2. C=C(Br)C(=C=N)C#N.C=C=S; reaction energy 36.7 ± 0.8 kcal/mol
3. C=C(S)C(C#N)(C#N)C(=C)Br; reaction energy 3.3 ± 0.8 kcal/mol
4. C=C1SCC(Br)C1(C#N)C#N; reaction energy -20.7 ± 0.8 kcal/mol
5. C#CBr.CC(=S)C(=C=N)C#N; reaction energy 52.0 ± 0.8 kcal/mol
6. Br.C#CC(C#N)(C#N)C(C)=S; reaction energy 36.8 ± 0.8 kcal/mol
7. CC(=S)C1(C#N)C(=N)C=C1Br; reaction energy 7.9 ± 0.8 kcal/mol

C/C=N\C(O)N1CS1
1. C=[N+]([S-])C(O)/N=C\C; reaction energy -2.6 ± 0.6 kcal/mol
2. CC=N.O=CN1CS1; reaction energy 7.6 ± 0.6 kcal/mol
3. C1=NS1.CC/N=C/O; reaction energy 19.3 ± 0.6 kcal/mol
4. C1NS1.C=C/N=C\O; reaction energy 16.2 ± 0.6 kcal/mol

CC(=O)/C=C1\CC=NO1
1. C/C(O)=C/c1ccno1; reaction energy -7.1 ± 0.6 kcal/mol
2. C=C(O)/C=C1\CC=NO1; reaction energy 14.4 ± 0.6 kcal/mol
3. C=C=N.CC(=O)C=C=O; reaction energy 10.1 ± 0.6 kcal/mol